Addition, calculated (gas phase, no zero-point energy; relative to separate molecules; closed-shell steps only)

(barrier; kJ/mol)
CN.O=C1C=C(C2CC2)C(=O)N1>>CNC1(O)NC(=O)C=C1C1CC1  138 ± 4
CC(C)CN=C=N.CS>>CC(C)C/N=C(\N)CS  356 ± 3
C1=C(C2CN2)P1.SC1N=CCS1>>S[C@@H]1SCCN1[C@]1([C@@H]2CN2)C=P1  84 ± 4
C=CC(=C)C.N=C=NCC1CO1>>C=C(C)[C@@H](C)C(=N)/N=C/[C@@H]1CO1  206 ± 9
C=CO.N=C=NCC1CC1>>CC(O)C(=N)/N=C/C1CC1  147 ± 3
CC(S)SC#N.CCP(Cl)SN>>C[C@@H](S)SC(=N)[C@H](C)P(Cl)SN  373 ± 4